Loss of water, calculated barrier (electronic energies, gas phase; closed-shell steps only; machine-learned potential, ±0.6 kcal/mol)

(barrier; kcal/mol)
O=N[C@@]1(O)C[C@@H](O)C[C@H]1CF → O.O=NC1=C(CF)CC(O)C1: 70.8
CCCC(O)(Cl)CCl → CC/C=C(\Cl)CCl.O: 80.8
C[C@@](O)(F)[C@@H]1C[C@H]1O → C=C(F)[C@@H]1C[C@H]1O.O: 77.2
OCCC(O)(F)CF → C=CC(O)(F)CF.O: 69.5
CC/C=C(/C#N)C(C)O → C/C=C/C(C#N)=C\C.O: 64.2